Calculated reactions, lowest barriers found (gas phase, no zero-point energy; reactants and products apart)

Nc1con(N)c1=S.O=c1ocns1

| product | barrier (kcal/mol) | reaction energy (kcal/mol) |
|---|---|---|
| N=C1C(=S)N(N)O[C@H]1[C@]1(O)OC=NS1 | 28.4 ± 1.0 | 7.8 ± 1.0 |
| Nn1occ(NC2(O)OC=NS2)c1=S | 46.9 ± 1.0 | 1.2 ± 1.0 |
| N=C1C(=S)N(N)OC1N1COC(=O)S1 | 51.1 ± 1.0 | 5.9 ± 1.0 |

CCOC#COC(N)Br

| product | barrier (kcal/mol) | reaction energy (kcal/mol) |
|---|---|---|
| Br.CCOC#COC=N | 17.6 ± 0.7 | 12.1 ± 0.7 |
| CCOC=C=O.N=CBr | 25.2 ± 0.7 | -14.5 ± 0.6 |
| C=C.NC(Br)OC=C=O | 34.9 ± 0.7 | -11.4 ± 0.7 |
| CCOC#CO.N=CBr | 38.9 ± 0.6 | 15.5 ± 0.6 |

O=C[C@]1(Cl)O[C@@H]1Cl

| product | barrier (kcal/mol) | reaction energy (kcal/mol) |
|---|---|---|
| O=CC(Cl)(Cl)C=O | 37.7 ± 0.5 | -15.1 ± 0.5 |
| O=CC(=O)C(Cl)Cl | 40.8 ± 0.5 | -16.4 ± 0.5 |
| O=CC(Cl)C(=O)Cl | 51.8 ± 2.1 | -27.5 ± 0.5 |
| O=C=C(Cl)C(O)Cl | 54.6 ± 2.1 | -10.1 ± 0.5 |

COC(C)(C=O)SC

| product | barrier (kcal/mol) | reaction energy (kcal/mol) |
|---|---|---|
| C=S.CO/C(C)=C\O | 45.0 ± 0.6 | 33.2 ± 0.6 |
| C=O.CS/C(C)=C/O | 56.5 ± 0.6 | 18.1 ± 0.6 |
| COC(C)=C=O.CS | 65.3 ± 2.1 | 33.6 ± 0.6 |